Computed activation energies (electronic energies, gas phase; relative to separate molecules; closed-shell steps only; machine-learned potential)

C[C:1](C)([F:2])[CH:3]=[S:4]>>C[C:1]1(C)[CH:3]([F:2])[S:4]1
broken C1–F2; formed C1–S4, F2–C3
barrier 55.4 ± 0.4 kcal/mol

C[C:1](C=S)([CH3:2])[F:3]>>C[C:1](C=S)=[CH2:2].[FH:3]
broken C1–F3, C2–H4; formed F3–H4
barrier 59.9 ± 0.4 kcal/mol

C[C:2](F)([CH3:1])[CH:3]=[S:4]>>C[C@:2]1(F)[C@@H:3]([CH3:1])[S:4]1
broken C1–C2; formed C1–C3, C2–S4
barrier 60.1 ± 0.4 kcal/mol

C[C:1](C)([F:2])[CH:3]=S>>C[C:1](C)=[C:3]=S.[FH:2]
broken C1–F2, C3–H4; formed F2–H4
barrier 68.5 ± 0.4 kcal/mol

C[C:2](C=S)([CH3:1])[F:3]>>C[CH:2](C=S)[CH2:1][F:3]
broken C1–H4, C2–F3; formed C1–F3, C2–H4
barrier 89.9 ± 0.5 kcal/mol

C=C[CH2:4][C:3](=O)[O:2]C(CC(C)=O)=[O:1]>>C=C[CH:4]=[C:3]=O.CC(=O)CC([OH:1])=[O:2]
broken O2–C3, C4–H5; formed O1–H5
barrier 38.9 ± 0.5 kcal/mol

CC(=O)[CH2:1]C(OC(=O)C[CH:3]=[CH2:4])=[O:2]>>CC(=O)/[CH:1]=C1/OC(=O)C[CH2:3][CH2:4][O:2]1
broken C1–H5; formed O2–C4, C3–H5
barrier 56.9 ± 0.5 kcal/mol

C=CCC(=O)OC(=O)[CH2:1]C(C)=[O:2]>>C=CCC(=O)OC(=O)/[CH:1]=C(\C)[OH:2]
broken C1–H3; formed O2–H3
barrier 58.0 ± 0.5 kcal/mol

C=CCC(=O)OC(=O)CC([CH3:1])=[O:2]>>C=CCC(=O)OC(=O)CC(=[CH2:1])[OH:2]
broken C1–H3; formed O2–H3
barrier 70.7 ± 0.5 kcal/mol

CC(=O)CC(=O)OC(=[O:1])[CH2:2][CH:3]=[CH2:4]>>CC(=O)CC(=O)OC([OH:1])=[CH2:2].[CH:3]#[CH:4]
broken C2–C3, C4–H5; formed O1–H5
barrier 78.7 ± 0.5 kcal/mol

C[C:1]1([C:2]#[N:3])C[CH2:4]1.F[C:5]1=[CH:6]CBC1>>C[C@@:1]12C[CH2:4][C@H:6]3CBC[C@@:5]3(F)[C:2]1=[N:3]2
broken C1–C4; formed C1–N3, C2–C5, C4–C6
barrier 82.9 ± 0.9 kcal/mol

F[C:2]1=[CH:3]CBC1.N#CC1([CH3:1])CC1>>N#CC1([CH2:1][C:2]2(F)CBC[CH2:3]2)CC1
broken C1–H4; formed C1–C2, H4–C3
barrier 89.7 ± 0.9 kcal/mol

C[NH:1]SCO[C:2](=O)[F:3]>>C[N:1]1SCO[C:2]1=O.[FH:3]
broken N1–H4, C2–F3; formed N1–C2, F3–H4
barrier 38.3 ± 0.6 kcal/mol

C[NH:1]SCO[C:2](F)=[O:3]>>C[N:1]1SCO[C:2]1(F)[OH:3]
broken N1–H4; formed N1–C2, O3–H4
barrier 40.4 ± 0.6 kcal/mol

C[NH:1]SC[O:2][C:3](=O)F>>C[N:1](SC[OH:2])[C:3](=O)F
broken N1–H4, O2–C3; formed N1–C3, O2–H4
barrier 42.1 ± 0.6 kcal/mol

O=C(F)OC[S:3][NH:2][CH3:1]>>O=C(F)OC[SH:3].[CH2:1]=[NH:2]
broken C1–H4, N2–S3; formed S3–H4
barrier 68.4 ± 0.6 kcal/mol